Calculated reaction energies (gas phase, no zero-point energy; machine-learned potential, ±2 kJ/mol)

reactant: CC#C[SiH](C)C=S
product: CC#C[Si]1(C)CS1
reaction energy: -95 kJ/mol

reactant: CC#C[SiH](C)C=S
product: C=C=C1[C@@H](S)[Si@H]1C
reaction energy: 111 kJ/mol

reactant: CC#C[SiH](C)C=S
product: CC#C/[Si](C)=C/S
reaction energy: 66 kJ/mol